Computed activation energies (gas phase, no zero-point energy; closed-shell steps only)

reaction, barrier (kJ/mol)
CN(C)OC(=N)Cl >> C=NC.NC(=O)Cl  124 ± 2
CN(C)OC(=N)Cl >> C=NC.N=C(O)Cl  217 ± 2
COC1(C)CC=NNC1 >> C=C(C)OC.C=CN=N  276 ± 3
COC1(C)CC=NNC1 >> COC1(C)C[C]NNC1  341 ± 3
COC1(C)CC=NNC1 >> COC(C)(C)/C=C\N=N  421 ± 3
FC1(SCl)C=CCC1 >> FC1=CC=CC1.SCl  186 ± 2
FC1(SCl)C=CCC1 >> ClSC1=CC=CC1.F  214 ± 2
FC1(SCl)C=CCC1 >> FC1=C[CH-]CC[S+]1Cl  232 ± 2
FC1(SCl)C=CCC1 >> F[C@]12CC[C@@H](Cl)[C@H]1S2  252 ± 9
C[C@H]1N=C=NC(=O)[C@@H]1O >> C/C=C/O.N#CN=C=O  82 ± 3
C[C@H]1N=C=NC(=O)[C@@H]1O >> C/C=N/C#N.O=C=CO  193 ± 3
C[C@H]1N=C=NC(=O)[C@@H]1O >> CC(C=O)/N=C1N=C/1O  219 ± 3
C[C@H]1N=C=NC(=O)[C@@H]1O >> CC1NC#[N+]C([O-])=C1O  246 ± 3